Lowest calculated barriers found (gas phase, no zero-point energy; reactants and products apart; closed-shell steps only; ±3 kJ/mol)

C=P(C)(C)C.CC=C=O
* C/C=C1/CP(C)(C)(C)O1, ΔE -153 kJ/mol, barrier -16 kJ/mol
* C/C=C1\CP(C)(C)(C)O1, ΔE -149 kJ/mol, barrier -9 kJ/mol
C=P(C)(C)C.O=C=CCCCO
* CP(C)(C)(C)OCCCC=C=O, ΔE -88 kJ/mol, barrier 3 kJ/mol
C=P(C)(C)C.O=C=CCC1CC1
* C=P(C)(C)CC(=O)CCC1CC1, ΔE -127 kJ/mol, barrier 246 kJ/mol
CC(C)(C)CC=C=O.O=[N+]([O-])O
* CC(C)(C)CCC(=O)O[N+](=O)[O-], ΔE -120 kJ/mol, barrier 39 kJ/mol
* CC(C)(C)CC1ON(O)OC1=O, ΔE -107 kJ/mol, barrier 141 kJ/mol
C=[N+](C)[O-].CC(N)=C=O
* C/C(N)=C1/OCN(C)O1, ΔE -116 kJ/mol, barrier 12 kJ/mol
C=[N+](C)[O-].CC(=C=O)[Si](C)(C)C
* CC(=C=O)CN(C)O[Si](C)(C)C, ΔE -155 kJ/mol, barrier 116 kJ/mol
* CC#COCN(C)O[Si](C)(C)C, ΔE -6 kJ/mol, barrier 120 kJ/mol
C=[N+](C)[O-].CC(Br)=C=O
* CC1=C(Br)OCN(C)O1, ΔE -103 kJ/mol, barrier 111 kJ/mol
* C=NC.CC(=O)C(=O)Br, ΔE -225 kJ/mol, barrier 121 kJ/mol
C=[N+](C)[O-].CC(O)=C=O
* C/C(O)=C1\OCN(C)O1, ΔE -129 kJ/mol, barrier -1 kJ/mol